Computed barriers and reaction energies (electronic energies, gas phase; products apart; ±0.6 kcal/mol)

reactant: CC(F)/C(=C/C=[CH2:1])[CH3:2]
product: CC(F)C(/C=C\[CH3:1])=[CH2:2]
bonds: broken C2-H3; formed C1-H3
barrier: 39.5 kcal/mol
reaction energy: 2.6 kcal/mol

reactant: CC(F)/[C:2](C)=C/C=[CH2:1]
product: C[C@@H](F)[C@@:2]1(C)C=C[CH2:1]1
bonds: formed C1-C2
barrier: 49.9 kcal/mol
reaction energy: 9.9 kcal/mol

reactant: C=C/C=C(\C)[CH:1]([CH3:2])[F:3]
product: C=C/C=C(\C)[CH:1]=[CH2:2].[FH:3]
bonds: broken C1-F3, C2-H4; formed F3-H4
barrier: 62.1 kcal/mol
reaction energy: 11.0 kcal/mol

reactant: C/C(=C\C=[CH2:1])[CH:2](C)F
product: CC(/C=C\[CH3:1])=[C:2](/C)F
bonds: broken C2-H3; formed C1-H3
barrier: 70.7 kcal/mol
reaction energy: 0.9 kcal/mol

reactant: C/[C:2](=C\C=[CH2:1])C(F)[CH3:3]
product: C[C@:2]1(/C=C/[CH3:1])[C@H](F)[CH2:3]1
bonds: broken C3-H4; formed C1-H4, C2-C3
barrier: 88.7 kcal/mol
reaction energy: 12.4 kcal/mol